Lowest calculated barriers found (electronic energies, gas phase; products apart; closed-shell steps only; machine-learned potential)

{
 "reactant": "C/C(S)=C(/C)CN(C)S",
 "reactions_kcal_mol": [
  {
   "product": "C=C(C)C(C)=S.CNS",
   "barrier": 55.2,
   "reaction_energy": 13.0,
   "error": 0.6
  },
  {
   "product": "C=C=C(C)CN(C)S.S",
   "barrier": 81.6,
   "reaction_energy": 35.7,
   "error": 0.6,
   "type": "loss of hydrogen sulfide"
  }
 ]
}


{
 "reactant": "C[C@@H]1[C@@H](O)N1C#CBr",
 "reactions_kcal_mol": [
  {
   "product": "CC(C=O)N=C=CBr",
   "barrier": 17.4,
   "reaction_energy": -34.5,
   "error": 0.6
  },
  {
   "product": "C=CC(O)N=C=CBr",
   "barrier": 25.9,
   "reaction_energy": -26.1,
   "error": 0.6
  },
  {
   "product": "CC(C=O)NC#CBr",
   "barrier": 38.9,
   "reaction_energy": -18.5,
   "error": 0.6
  },
  {
   "product": "C/C=[N+](/C#CBr)[CH-]O",
   "barrier": 54.8,
   "reaction_energy": 35.1,
   "error": 2.1,
   "type": "ring opening"
  }
 ]
}


{
 "reactant": "CC(C)(S)[Si]1(O)CC1",
 "reactions_kcal_mol": [
  {
   "product": "CC[Si]1(O)SC1(C)C",
   "barrier": 35.9,
   "reaction_energy": -34.4,
   "error": 0.6
  },
  {
   "product": "CC[Si]1([O-])[SH+]C1(C)C",
   "barrier": 51.4,
   "reaction_energy": -4.3,
   "error": 0.6
  },
  {
   "product": "C=C(C)[Si]1(O)CC1.S",
   "barrier": 62.0,
   "reaction_energy": 21.2,
   "error": 0.6,
   "type": "loss of hydrogen sulfide"
  },
  {
   "product": "CC(C)[SH+][Si]1([O-])CC1",
   "barrier": 75.5,
   "reaction_energy": 24.7,
   "error": 0.6
  },
  {
   "product": "CC(C)S.O=[Si]1CC1",
   "barrier": 78.1,
   "reaction_energy": 47.7,
   "error": 0.6
  }
 ]
}